[R]C(C)=O with acetic acid (addition): calculated barriers against R (gas phase, no zero-point energy; relative to separate molecules; lowest routes found; ±0.6 kcal/mol)

R = cyanomethyl: CC(=O)CC#N.CC(=O)O → CC(=O)OC(C)(O)CC#N

R,barrier / kcal/mol,reaction energy / kcal/mol
H,8,-14
dimethylamino,8,4
fluoromethyl,8,-11
cyanomethyl,9,-10
methoxymethyl,9,-9
4-fluorophenyl,11,-7
methylthio,16,2